[1,3] hydrogen shift, calculated barrier and reaction energy (gas phase, electronic energies; closed-shell steps only)

barrier, reaction energy in kcal/mol
- CCCNC(=O)C(C)F → CCCN/C(O)=C(/C)F: 71 ± 1, +30 ± 1
- CC(C)(C)C(=O)CCl → CC(C)(C)/C(O)=C\Cl: 64 ± 1, +13 ± 1
- BCC(=C=C(N)C#C)OC → BC/C(=C\C(=N)C#C)OC: 53 ± 1, -14 ± 1
- C[C@]1(Cl)OC[C@H](N)S1 → C[C@]1(Cl)O[CH-][C@H]([NH3+])S1: 71 ± 1, +68 ± 1
- CSC(S)=C=CC(=O)O → CSC(=S)/C=C/C(=O)O: 39 ± 1, -25 ± 1
- CC[C@](O)(F)[C@H](C)[C@H](C)C=S → CC[C@](O)(F)[C@H](C)/C(C)=C/S: 61 ± 1, -3 ± 1
- C[C@@H](C1=NC1)[C@H](C)C=O → C/C(=C/O)C(C)C1=NC1: 73 ± 1, +7 ± 1
- CO/C=C(/C(C)=O)C(C)C → C=C(O)/C(=C/OC)C(C)C: 65 ± 1, +14 ± 1
- [BH3-]OC(/C=C/CN)=[O+]\C → BOC(/C=C/CN)OC: 17 ± 1, -17 ± 1
- C#CC(=C)/C(C)=C(/O)F → C#CC(=C)C(C)C(=O)F: 59 ± 1, -20 ± 1
- CCC(=C=S)SN → C/C=C(/C=S)SN: 59 ± 1, -4 ± 1
- C=C1[C@H](C(=O)F)[C@H]1C → C=C1/C(=C(\O)F)C1C: 80 ± 1, +32 ± 1
- CS/C(S)=C/S → C[SH+]/C([S-])=C/S: 36 ± 1, +28 ± 1
- C/C(N)=C(\C)CN=S → C/C(N)=C(C)/C=N/S: 45 ± 2, -24 ± 2
- CC1(Br)SC=C1N(N)S → CC1(Br)SC=C1N([NH3+])[S-]: 32 ± 1, +23 ± 1